Lowest calculated barriers found (gas phase, no zero-point energy; reactants and products apart; from a machine-learned potential)

{
 "reactant": "COCCC(=O)SC.F",
 "reactions_kcal_mol": [
  {
   "product": "COCCC(O)(F)SC",
   "barrier": 35.5,
   "reaction_energy": -0.3,
   "error": 0.6,
   "type": "addition"
  },
  {
   "product": "COCCC(=O)F.CS",
   "barrier": 38.0,
   "reaction_energy": 4.5,
   "error": 0.6
  }
 ]
}

---

{
 "reactant": "CSC(C)=O.OO",
 "reactions_kcal_mol": [
  {
   "product": "CC(=O)S(C)=O.O",
   "barrier": 31.7,
   "reaction_energy": -40.4,
   "error": 0.5
  },
  {
   "product": "CC(=O)OO.CS",
   "barrier": 34.7,
   "reaction_energy": -6.1,
   "error": 0.5
  },
  {
   "product": "CSC(C)(O)OO",
   "barrier": 36.8,
   "reaction_energy": -5.3,
   "error": 0.5,
   "type": "addition"
  }
 ]
}

---

{
 "reactant": "CSC(=O)COC(F)(F)F.S",
 "reactions_kcal_mol": [
  {
   "product": "CS.O=C(S)COC(F)(F)F",
   "barrier": 41.6,
   "reaction_energy": 5.4,
   "error": 0.8
  },
  {
   "product": "CSC(O)(S)COC(F)(F)F",
   "barrier": 42.0,
   "reaction_energy": -1.4,
   "error": 0.8,
   "type": "addition"
  },
  {
   "product": "CSS.O=CCOC(F)(F)F",
   "barrier": 79.6,
   "reaction_energy": 11.5,
   "error": 2.2
  }
 ]
}